Loss of acetaldehyde, calculated barrier and reaction energy (gas phase, electronic energies; products apart; closed-shell steps only)

barrier, reaction energy in kJ/mol
- C=COC(C)(C=O)CC → CC=O.CCC(C)=C=O: 255 ± 2, 26 ± 2
- C=COC(=O)C(Cl)CC → CC=O.CCC(Cl)=C=O: 279 ± 3, 132 ± 3
- C#CC(Br)OCC → C=C=CBr.CC=O: 209 ± 2, 19 ± 2
- COS[C@H](CPC)O[C@H](C)O → CC=O.COSC(O)CPC: 193 ± 3, 49 ± 3
- C=COC(C)(C=O)CC → C/C=C(\C)C=O.CC=O: 167 ± 2, -2 ± 2
- CCC(C)(SC)C(C)=O → C=C(CC)SC.CC=O: 377 ± 3, 120 ± 3